Calculated start, saddle point and product (gas phase, no zero-point energy; from a machine-learned potential, ±3 kJ/mol)

C=C(/C(Cl)=N\O)C(C)(C)OF → C/C(=C(/Cl)N=O)C(C)(C)OF ([1,5] hydrogen shift)

Reactant (Å):
C -0.87 -1.73 0.57
C -0.55 -0.67 -0.18
C -0.54 -0.82 -1.66
Cl -1.81 -0.05 -2.54
N 0.31 -1.46 -2.36
O 1.34 -2.08 -1.66
C -0.16 0.69 0.40
C 0.34 0.60 1.83
C 0.84 1.41 -0.50
O -1.45 1.35 0.37
F -1.21 2.70 0.83
H -1.15 -2.67 0.10
H -0.89 -1.68 1.64
H 1.17 -1.97 -0.71
H 1.24 -0.01 1.88
H -0.42 0.19 2.49
H 0.59 1.60 2.18
H 1.76 0.83 -0.54
H 0.45 1.53 -1.50
H 1.06 2.39 -0.09

Transition state (Å), 141 kJ/mol above it:
C -0.08 -1.84 0.44
C -0.45 -0.66 -0.25
C -0.60 -0.82 -1.66
Cl -1.48 0.25 -2.67
N 0.26 -1.60 -2.31
O 0.89 -2.55 -1.75
C -0.25 0.73 0.36
C 0.11 0.68 1.83
C 0.77 1.54 -0.43
O -1.58 1.26 0.21
F -1.52 2.61 0.71
H -0.74 -2.70 0.29
H 0.28 -1.74 1.45
H 0.75 -2.29 -0.39
H 1.10 0.25 1.97
H -0.62 0.11 2.40
H 0.13 1.70 2.21
H 1.73 1.03 -0.41
H 0.46 1.67 -1.47
H 0.88 2.52 0.02

Product (Å), at 66 kJ/mol:
C 0.65 -1.73 0.29
C -0.05 -0.62 -0.46
C -0.39 -0.75 -1.75
Cl -1.02 0.46 -2.80
N -0.12 -1.93 -2.56
O -0.40 -2.98 -2.02
C -0.28 0.68 0.32
C -0.17 0.50 1.83
C 0.67 1.77 -0.16
O -1.65 0.97 -0.01
F -1.94 2.25 0.59
H -0.03 -2.23 0.97
H 1.46 -1.30 0.88
H 1.06 -2.48 -0.38
H 0.85 0.33 2.14
H -0.80 -0.31 2.17
H -0.51 1.42 2.30
H 1.70 1.45 -0.01
H 0.52 1.98 -1.22
H 0.50 2.68 0.41

Changing bonds at start, saddle and product (Å; atoms numbered as listed): O6-H14 0.97, 1.39, 2.25; C1-H14 2.42, 1.25, 1.08